Calculated reactions, lowest barriers found (gas phase, electronic energies; products apart; closed-shell steps only)

# C/C=C(\CN(C)C)N=O
- C=C/C(C[NH+](C)C)=N/[O-]: barrier 1.33 ± 0.03 eV   ΔE = 0.80 ± 0.03 eV  ([1,5] hydrogen shift)

# C[C@]1(N)NCO[C@H]1N
- C=N[C@](C)(N)[C@H](N)O: barrier 2.33 ± 0.02 eV   ΔE = 0.27 ± 0.03 eV
- CC1=NCOC1N.N: barrier 2.36 ± 0.02 eV   ΔE = 0.35 ± 0.02 eV  (loss of ammonia)
- CC(N)(C=N)NCO: barrier 2.54 ± 0.02 eV   ΔE = 0.60 ± 0.03 eV

# CNSCNOC(N)OC
- CN.COC(N)ONC=S: barrier 2.42 ± 0.03 eV   ΔE = 0.11 ± 0.03 eV  (loss of methylamine)
- CNSCNOC=N.CO: barrier 2.53 ± 0.03 eV   ΔE = 0.73 ± 0.03 eV  (loss of methanol)
- CNSC=N.COC(N)O: barrier 2.73 ± 0.03 eV   ΔE = -1.11 ± 0.03 eV

# P[C@H]1[C@@H]2O[C@H]12
- O=C/C=C\P: barrier 0.81 ± 0.02 eV   ΔE = -2.51 ± 0.02 eV
- PC1[C]OC1: barrier 2.24 ± 0.02 eV   ΔE = 0.14 ± 0.02 eV